C#CCc1ccccn1 with 4 partners: lowest computed barriers found (electronic energies, gas phase; relative to separate molecules; ±0.04 eV)

| partner | products | barrier (eV) | reaction energy (eV) |
|---|---|---|---|
| methylborane | CB/C=C/Cc1ccccn1 | -0.12 | -2.23 |
| acetic acid | C=C(Cc1ccccn1)OC(C)=O | 1.30 | -1.19 |
| methanol | C=C(Cc1ccccn1)OC | 2.01 | -1.51 |
| formic acid | C=C(Cc1ccccn1)OC=O | 2.03 | -1.17 |